Easiest reactions found, calculated (gas phase, electronic energies)

N=CC=C=CNS
1. N=C/C=C/C=[NH+]\[S-]; barrier 83 ± 2 kJ/mol   ΔE -83 ± 2 kJ/mol
2. [NH2+]=CC=C=C[N-]S; barrier 122 ± 3 kJ/mol   ΔE 112 ± 9 kJ/mol
3. N/C=C\C#CNS; barrier 162 ± 2 kJ/mol   ΔE 6 ± 2 kJ/mol

---

COCN1C=CS1
1. COC/N=C/C=S; barrier 87 ± 9 kJ/mol   ΔE -75 ± 2 kJ/mol
2. COC/N=C\C=S; barrier 142 ± 9 kJ/mol   ΔE -52 ± 2 kJ/mol
3. COCN1[C]CS1; barrier 251 ± 2 kJ/mol   ΔE 109 ± 2 kJ/mol
4. C=NS/C=C\OC; barrier 311 ± 2 kJ/mol   ΔE -34 ± 2 kJ/mol